[1,3] hydrogen shift: 10 computed examples (gas phase, no zero-point energy; closed-shell steps only)

(barrier, reaction energy; eV)
- C=CC(=O)CBr → C=C/C(O)=C\Br: 2.79 ± 0.02, +0.41 ± 0.02
- NC1=CCSC1(N)CO → N=C1CCSC1(N)CO: 3.08 ± 0.03, +0.04 ± 0.03
- CC#CC(Br)=C=C=CN → CC#CC(Br)=C=CC=N: 2.27 ± 0.03, -0.34 ± 0.03
- C=CC(=O)CCl → C=C/C(O)=C\Cl: 2.78 ± 0.02, +0.36 ± 0.02
- CC(=O)C(O)(C#N)CC(C)(C)C → C=C(O)C(O)(C#N)CC(C)(C)C: 3.18 ± 0.04, +0.65 ± 0.04
- CC#C/C=C/C(=O)CN(C)C → CC#C/C=C/C(O)=C/N(C)C: 3.21 ± 0.03, +0.14 ± 0.03
- CNC1=NN(C)C1C → C/N=C1/NN(C)C1C: 2.68 ± 0.02, +0.13 ± 0.02
- CC(=O)CCC(O)([SiH3])C#N → C=C(O)CCC(O)([SiH3])C#N: 3.09 ± 0.03, +0.49 ± 0.03
- CC1=NC(C(=O)F)C(=O)C1 → CC1=N/C(=C(/O)F)C(=O)C1: 2.89 ± 0.03, +0.22 ± 0.03
- C=CC(=O)CC(=O)O → C=C=C(O)CC(=O)O: 3.21 ± 0.01, +1.11 ± 0.01